[1,6] hydrogen shift, calculated barrier and reaction energy (gas phase, electronic energies; closed-shell steps only; from a machine-learned potential)

barrier, reaction energy in kJ/mol
CNC1=C=NC=CC1 → C/N=C1/[C]N=CCC1: 304 ± 2, 37 ± 2
C=CC(=C/S)/C(O)=C(/C)N → C/C=C(C=[SH+])\C(O)=C(\C)[NH-]: 216 ± 9, 164 ± 9
C=NC(=C)C(=N)ONCC → C=N/C(C)=C(\[NH-])O/[NH+]=C/C: 241 ± 3, 217 ± 9
CNC1=C=NC=CC1 → CNC1=CCC=N[C]1: 186 ± 3, 30 ± 2
OC12NN=C(O1)P(F)C2=S → OC12N=NC(=P(F)=C1S)O2: 200 ± 3, 120 ± 9
COC(=O)CN=C=[S+]C(C)=O → CO/C([O-])=C\N=C=[S+]C(C)=[OH+]: 279 ± 3, 185 ± 3